Easiest reactions found, calculated (gas phase, no zero-point energy; reactants and products apart; closed-shell steps only)

C[C@@H]([C@H](N)F)N(C)C
- CC(C=N)N(C)C.F: ΔE 17.3 ± 0.6 kcal/mol, barrier 40.2 ± 0.6 kcal/mol
- CCN(C)C.N=CF: ΔE 21.7 ± 0.6 kcal/mol, barrier 109.4 ± 0.6 kcal/mol

CN(S)C1=C(O)N(C)C1
- C/N=C1\CN(C)C1=O.S: ΔE -24.3 ± 0.6 kcal/mol, barrier 23.7 ± 0.7 kcal/mol
- C=C(/C(O)=N/C)N(C)S: ΔE -21.9 ± 0.6 kcal/mol, barrier 30.6 ± 0.6 kcal/mol
- CNCC(=C=O)N(C)S: ΔE -5.7 ± 0.6 kcal/mol, barrier 51.8 ± 0.6 kcal/mol

C#CC/C(O)=C/Cl
- C=C=C.O=C=CCl: ΔE 26.8 ± 0.5 kcal/mol, barrier 52.0 ± 0.5 kcal/mol

CN[C@@](C)(SC)[C@H](C)F
- C/N=C(\C)C(C)F.CS: ΔE 17.4 ± 0.6 kcal/mol, barrier 50.6 ± 0.6 kcal/mol
- C/N=C(\C)SC.CCF: ΔE 15.2 ± 0.6 kcal/mol, barrier 108.5 ± 0.6 kcal/mol

CC(C)(CO)C(Cl)C#N
- CC1(C)COC(=N)C1Cl: ΔE -6.2 ± 0.6 kcal/mol, barrier 64.2 ± 0.6 kcal/mol
- CC(C)(Cl)C(C#N)CO: ΔE -4.1 ± 0.6 kcal/mol, barrier 72.6 ± 0.7 kcal/mol
- C=C(C)CO.N=C=CCl: ΔE 54.7 ± 0.6 kcal/mol, barrier 74.2 ± 0.7 kcal/mol
- CC1(C)[C@@H](Cl)[C]N[C@@H]1O: ΔE 32.3 ± 0.6 kcal/mol, barrier 91.0 ± 0.6 kcal/mol
- C=O.CC(C)C(Cl)C#N: ΔE 20.8 ± 0.6 kcal/mol, barrier 97.6 ± 0.7 kcal/mol

C=NC#CSCSS
- C=N[C]C1SCSS1: ΔE -5.2 ± 0.6 kcal/mol, barrier 29.6 ± 0.6 kcal/mol
- C=N/C=C1\SCSS1: ΔE -36.2 ± 0.6 kcal/mol, barrier 37.5 ± 0.6 kcal/mol
- C=NC(=C=S)CSS: ΔE -15.4 ± 0.6 kcal/mol, barrier 50.4 ± 2.1 kcal/mol
- C=NC#CSSCS: ΔE 0.8 ± 0.6 kcal/mol, barrier 52.0 ± 0.6 kcal/mol
- CN=C=[C-]/[S+]=C\SS: ΔE 22.6 ± 0.6 kcal/mol, barrier 62.9 ± 0.6 kcal/mol
- C=NC#CSC=S.S: ΔE 19.9 ± 0.6 kcal/mol, barrier 69.0 ± 2.1 kcal/mol

C=C(F)[C@@H]1O[C@@H](C)C1=S
- C=C(F)[C@@H]1O[C@@]2(C)S[C@@H]12: ΔE 2.1 ± 0.6 kcal/mol, barrier 44.3 ± 0.6 kcal/mol

C/C(C#N)=C/N.FC(Cl)C(=S)S
- CC(=C/N)/C=N/SC(=S)C(F)Cl: ΔE 0.1 ± 0.8 kcal/mol, barrier 34.1 ± 0.8 kcal/mol